Lowest calculated barriers found (gas phase, electronic energies; reactants and products apart; closed-shell steps only; from a machine-learned potential)

reaction, barrier, reaction energy (kJ/mol)
C#CC(=C)C(C)(NN)B(C)C>>C=C1CB(C)C(C)(NN)C1=C  261 ± 9  -117 ± 3
O=[N+]([O-])/C=C/O.[CH2-][S+](C)C>>C[S+](C)CC(O)C=[N+]([O-])[O-]  19 ± 3  -106 ± 3
C[C@]1(ON)C[C@]1(C)Cl>>C=C(Cl)CC(C)=O.N  167 ± 9  -170 ± 2
C[C@]1(ON)C[C@]1(C)Cl>>C=C1CC1(C)ON.Cl  280 ± 2  129 ± 2
C[C@]1(ON)C[C@]1(C)Cl>>C[C@]1([NH2+][O-])C[C@]1(C)Cl  281 ± 9  72 ± 2
C[C@]1(ON)C[C@]1(C)Cl>>CC1=CC1(C)ON.Cl  293 ± 2  156 ± 2
C[C@]1(ON)C[C@]1(C)Cl>>CC1=CC1(C)Cl.NO  331 ± 2  145 ± 2
C[C@]1(ON)C[C@]1(C)Cl>>C=C1CC1(C)Cl.NO  341 ± 2  126 ± 2
CC(Cl)(CS)C1(C)CC1>>C=C(CS)C1(C)CC1.Cl  181 ± 3  87 ± 3
CC(Cl)(CS)C1(C)CC1>>C/C(=C\S)C1(C)CC1.Cl  183 ± 3  75 ± 3
CC(Cl)(CS)C1(C)CC1>>C=C[C@H](C)[C@](C)(Cl)CS  304 ± 9  -15 ± 3
CC(Cl)(CS)C1(C)CC1>>C=C(CC)C(C)(Cl)CS  333 ± 9  -20 ± 3
CC(Cl)(CS)C1(C)CC1>>C=S.CC(Cl)C1(C)CC1  345 ± 3  113 ± 3
C=N/C(=C/F)CC(C)(C)O>>C=NC(=C)CF.CC(C)=O  208 ± 3  55 ± 3
C=N/C(=C/F)CC(C)(C)O>>CC1(C)C/C(=C\F)NCO1  228 ± 3  -29 ± 3
C=N/C(=C/F)CC(C)(C)O>>C=C(C)O.C=NC(=C)CF  267 ± 3  101 ± 3
C=N/C(=C/F)CC(C)(C)O>>C=N/C(C=C(C)C)=C/F.O  290 ± 3  68 ± 3
C=N/C(=C/F)CC(C)(C)O>>C=N/C(=C/F)CC(=C)C.O  303 ± 3  69 ± 3
C=N/C(=C/F)CC(C)(C)O>>CC1(C)CC(CF)=NCO1  310 ± 3  -70 ± 3
O=C(OO)[C@H]1CCC[C@H](CO)C1>>C=O.O=C(OO)C1CCCCC1  411 ± 2  79 ± 2
C#CCNC(C)C(C)C>>CC(C)C(C)[NH+]1C=[C-]C1  243 ± 3  222 ± 3
C#CCNC(C)C(C)C>>C=C1CNC(C(C)C)C1  331 ± 3  -133 ± 3
C#CCNC(C)C(C)C>>C=C1CN1C(C)C(C)C  346 ± 9  5 ± 3
C#CCNC(C)C(C)C>>C.C#CC/N=C/C(C)C  357 ± 9  53 ± 3
C#CCNC(C)C(C)C>>C#CC/N=C\C.CCC  429 ± 3  78 ± 3
C=CC(S/C=C\P(C)C)S(C)=O>>C/C=C/S(C)=O.CP(C)C=C=S  190 ± 4  66 ± 4